Isomers, calculated energies in kcal/mol (electronic energies, gas phase; best shapes found; ±0.6 kcal/mol)

isomer,energy
C=CC(=N)C(Cl)CC,0.0
C=C=C(N)C(Cl)CC,14.9
CCC(Cl)C1=CCN1,17.6
CC[C@H](Cl)C1=N[C@H]1C,21.2